Isomers by computed energy, kcal/mol (gas phase, electronic energies; best shapes found; machine-learned potential, ±0.6 kcal/mol)

isomer,energy
CC1(F)C=CC(ON)=N1,0.0
CC1C=C(ON)N=C1F,8.3
Cn1c(F)ccc1ON,9.5
CC1=NC(ON)=CC1F,13.8
NOC1=C[C@@H]2C[C@]2(F)N1,27.3
NOC1=CCC2(F)CN12,29.3

isomer,energy
C[C@@H]1C=CN(C)[C@]1(C)O,0.0
C/N=C/CC/C=C(/C)O,5.8
C=CC1(C)OCCN1C,17.6
C=CN(C)C(C)(O)C=C,22.0